Computed reactions, easiest found (electronic energies, gas phase; reactants and products apart; from a machine-learned potential)

Reactions of C#CCO.C=CC#CCF
→ OCC1=CC(CF)=C=CC1: barrier 26.6 ± 0.7 kcal/mol, reaction energy -34.0 ± 0.7 kcal/mol  ([4+2] cycloaddition)
→ C=CC(=C=CF)/C=C/CO: barrier 32.2 ± 0.7 kcal/mol, reaction energy -39.4 ± 0.7 kcal/mol  (addition)
→ C#CCOC(=C=CC)CF: barrier 52.7 ± 0.7 kcal/mol, reaction energy -18.4 ± 0.7 kcal/mol  (addition)
Reactions of CON1CC1Cl
→ CO/N=C/CCl: barrier 39.6 ± 2.0 kcal/mol, reaction energy -23.2 ± 0.4 kcal/mol
→ CO.ClC1=NC1: barrier 66.7 ± 0.5 kcal/mol, reaction energy -6.2 ± 0.4 kcal/mol  (loss of methanol)
→ COC1CN1Cl: barrier 68.7 ± 0.6 kcal/mol, reaction energy -10.1 ± 0.4 kcal/mol
Reactions of C#CNN(P)CCC
→ CCCN1N[C]CP1: barrier 23.5 ± 0.6 kcal/mol, reaction energy -17.8 ± 0.6 kcal/mol
→ C=C=N.CC/C=N\P: barrier 41.6 ± 0.6 kcal/mol, reaction energy -22.5 ± 0.6 kcal/mol
→ C#CN.CCCN=P: barrier 53.8 ± 0.6 kcal/mol, reaction energy -4.6 ± 0.6 kcal/mol
→ C=C=NN(P)CCC: barrier 79.6 ± 0.6 kcal/mol, reaction energy -18.5 ± 0.6 kcal/mol